[R]C1CCCC1=O ([1,3] hydrogen shift): computed barriers for 31 substituents R (electronic energies, gas phase; closed-shell steps only; lowest routes found; from a machine-learned potential)

R = isopropyl: CC(C)C1CCCC1=O → CC(C)C1CCC=C1O

| R | barrier (kcal/mol) | reaction energy (kcal/mol) |
|---|---|---|
| methylsulfinyl | 46.8 ± 0.6 | 10.8 ± 0.6 |
| methylsulfonyl | 56.7 ± 0.7 | 8.1 ± 0.7 |
| methoxy | 73.8 ± 0.3 | 9.4 ± 0.3 |
| fluoro | 73.9 ± 0.5 | 6.5 ± 0.5 |
| isopropyl | 74.2 ± 0.4 | 11.8 ± 0.4 |
| trimethylsilyl | 74.5 ± 0.7 | 13.5 ± 0.7 |
| methyl | 74.9 ± 0.3 | 11.8 ± 0.3 |
| ethyl | 75.2 ± 0.3 | 11.7 ± 0.3 |
| silyl | 75.3 ± 0.5 | 12.8 ± 0.5 |
| chloro | 75.4 ± 0.5 | 7.9 ± 0.5 |
| cyclopropyl | 75.9 ± 0.4 | 11.2 ± 0.4 |
| cyclobutyl | 75.9 ± 0.4 | 11.6 ± 0.4 |
| aminomethyl | 76.1 ± 0.6 | 11.1 ± 0.6 |
| cyano | 76.2 ± 0.6 | 9.8 ± 0.6 |
| methoxymethyl | 76.2 ± 0.4 | 12.1 ± 0.4 |
| trifluoromethyl | 76.2 ± 0.7 | 9.4 ± 0.7 |
| 2-furyl | 76.4 ± 0.5 | 10.1 ± 0.4 |
| acetoxy | 76.4 ± 0.4 | 5.3 ± 0.4 |
| acetyl | 76.6 ± 0.4 | 10.5 ± 0.4 |
| propynyl | 76.6 ± 0.4 | 9.7 ± 0.4 |
| fluoromethyl | 76.7 ± 0.6 | 11.4 ± 0.6 |
| chloromethyl | 76.7 ± 0.6 | 11.2 ± 0.6 |
| oxiranyl | 76.8 ± 0.4 | 9.6 ± 0.4 |
| formyl | 76.8 ± 0.3 | 10.4 ± 0.3 |
| mercapto | 76.9 ± 0.5 | 9.4 ± 0.5 |
| methoxycarbonyl | 77.0 ± 0.4 | 8.6 ± 0.4 |
| methylthio | 77.2 ± 0.6 | 9.6 ± 0.6 |
| bromo | 77.6 ± 0.5 | 9.0 ± 0.5 |
| cyanomethyl | 77.6 ± 0.7 | 10.9 ± 0.6 |
| 2-oxopropyl | 78.0 ± 0.5 | 10.2 ± 0.4 |
| difluoromethyl | 79.2 ± 0.7 | 10.7 ± 0.6 |